Calculated relative energies of isomers, kcal/mol (gas phase, no zero-point energy; best shapes found; machine-learned potential, ±0.6 kcal/mol)

| isomer | energy |
|---|---|
| CC(F)C(=O)SPN | 0.0 |
| NPC(F)CC(O)=S | 18.6 |
| NPS[C@]1(O)C[C@H]1F | 32.2 |